Calculated reactions, lowest barriers found (gas phase, no zero-point energy; products apart, ions in contact; machine-learned potential)

Reactions of CC/C(CN=N)=N/CN

| product | barrier (kJ/mol) | reaction energy (kJ/mol) |
|---|---|---|
| C=C(CC)NCN.N#N | 63 ± 3 | -231 ± 3 |
| CCC1(/N=C\N)CN1N | 178 ± 3 | 8 ± 3 |

Reactions of C/[O+]=C(\O)CF

| product | barrier (kJ/mol) | reaction energy (kJ/mol) |
|---|---|---|
| C[OH+]C(=O)CF | 223 ± 2 | 87 ± 2 |
| C/[O+]=C1/CO1.F | 237 ± 2 | 162 ± 2 |
| CO/C([OH2+])=C/F | 398 ± 2 | 205 ± 2 |
| CF.C[O+]=C=O | 414 ± 2 | 128 ± 2 |

Reactions of C#C/N=C(\SC)N(C)CO

| product | barrier (kJ/mol) | reaction energy (kJ/mol) |
|---|---|---|
| C#CN/C(=N/C)SC.C=O | 113 ± 3 | 114 ± 3 |
| CC=C=NC(=S)N(C)CO | 254 ± 3 | -83 ± 3 |
| C#C/N=C/N(C)CO.C=S | 390 ± 9 | 115 ± 3 |

Reactions of O=N[C@@H]1C[C@H]2N[C@H](Cl)N12

| product | barrier (kJ/mol) | reaction energy (kJ/mol) |
|---|---|---|
| N=CCC(N=O)/N=C/Cl | 122 ± 3 | -99 ± 3 |